Computed reactions, easiest found (gas phase, electronic energies; products apart)

CC/N=C(/O)C=O

| product | barrier (kcal/mol) | reaction energy (kcal/mol) |
|---|---|---|
| CCNC(=O)C=O | 33.9 ± 0.5 | -17.7 ± 0.5 |
| C/C=N/C(O)=C\O | 40.3 ± 0.5 | 12.6 ± 0.5 |
| C/C=N\C(O)=C/O | 42.0 ± 0.5 | 11.8 ± 0.5 |
| C/C=N\C1(O)CO1 | 60.0 ± 0.5 | 23.2 ± 0.5 |
| C=N/C(O)=C\OC | 78.5 ± 2.1 | 28.6 ± 0.5 |
| C=O.CCN=C=O | 83.8 ± 0.5 | 5.4 ± 0.5 |

---

N[C@]1(F)CCS[C@H]1O

| product | barrier (kcal/mol) | reaction energy (kcal/mol) |
|---|---|---|
| F.N=C1CCSC1O | 39.3 ± 0.6 | 17.3 ± 0.6 |
| NC(F)(C=O)CCS | 54.6 ± 0.6 | 14.8 ± 0.6 |
| NC(F)(C=S)CCO | 76.4 ± 0.6 | 23.7 ± 0.6 |
| N=C(F)CCSCO | 103.4 ± 0.6 | 14.0 ± 0.6 |
| CCSC(O)C(=N)F | 110.2 ± 0.6 | 16.5 ± 0.6 |